Hydrogen shift: 12 computed examples (gas phase, electronic energies; closed-shell steps only)

(barrier, reaction energy; kJ/mol)
CC1(F)C=N[CH-][NH+]=[SiH]1 → CC1(F)CN=C[NH+]=[Si-]1: 34 ± 2, -59 ± 2
B1CCNC1 → [BH-]1=CC[NH2+]C1: 191 ± 2, 97 ± 1
C/C=C/C1=NSNC1C → C/C=C/C1=C(C)N[SH+][N-]1: 216 ± 3, 157 ± 3
C[C@@H]1NP2C(=N)N[C@@H]12 → C[C@@H]1[NH2+]P2C(=N)[N-][C@@H]12: 223 ± 2, 159 ± 2
CC[C@@H]1SC=C(F)[C@@H]1C → CCC1[SH+]C=C(F)[C-]1C: 261 ± 3, 215 ± 3
C1=NP2CSC=C2NC1 → C1=C2[N-]CC[N+]#P2CS1: 288 ± 9, 171 ± 9
CN[C@@H]1CC[C@@H](C)NN1 → CN[C-]1CCC(C)[NH2+]N1: 306 ± 3, 300 ± 3
C#C/C=C1/[C@@H](Cl)[C@H](C)O[C@@H]1C → C#C[CH-]C1=C(Cl)[C@H](C)[OH+][C@@H]1C: 307 ± 3, 292 ± 3
CC1SCN(C)N1C → C[C-]1SC[NH+](C)N1C: 308 ± 2, 293 ± 2
CC1CCCCN1C → CC1[CH-]CCC[NH+]1C: 327 ± 2, 286 ± 2
CCN1CCN(C)CC1=O → CC[NH+]1CCN(C)C=C1[O-]: 356 ± 3, 184 ± 3
CCN1CCN(C)CC1=O → CC[NH+]1C[CH-]N(C)CC1=O: 370 ± 3, 364 ± 3